Calculated reaction energies (gas phase, electronic energies; products apart; closed-shell steps only; ±3 kJ/mol)

From CC(=N)C1=NO[C@H](C)[C@H]1O
* CC(=N)C(=N)C(O)C(C)=O, reaction energy -96 kJ/mol
* CC(=N)c1cc(C)on1.O, reaction energy -30 kJ/mol
* C=C(N)C1=NO[C@H](C)[C@H]1O, reaction energy 23 kJ/mol
* C/C=C(/O)C(N=O)C(C)=N, reaction energy 134 kJ/mol
* CCO/N=C(\C=O)C(C)=N, reaction energy 79 kJ/mol

* * *

From B[C@H](CBr)[Si@@H]1CO1
* BBr.C=C[SiH]1CO1, reaction energy 17 kJ/mol
* BC(=C)[SiH]1CO1.Br, reaction energy 81 kJ/mol